Calculated reactions, lowest barriers found (gas phase, electronic energies; products apart; closed-shell steps only; machine-learned potential)

NON(O)OSOO
* NON=O.O=[SH]OO, barrier 73 ± 2 kJ/mol   energy change -67 ± 2 kJ/mol

---

F/C(Cl)=C(\Br)SC1CC1
* C=CCC(F)(Cl)C(=S)Br, barrier 233 ± 3 kJ/mol   energy change -57 ± 3 kJ/mol
* C1=CC1.FC(Cl)C(=S)Br, barrier 262 ± 3 kJ/mol   energy change +192 ± 3 kJ/mol
* C1=CC1.F/C(Cl)=C(/S)Br, barrier 335 ± 9 kJ/mol   energy change +221 ± 3 kJ/mol
* FC(Cl)(C(=S)Br)C1CC1, barrier 353 ± 9 kJ/mol   energy change -39 ± 3 kJ/mol

---

CCC1=C(OC)/C(=N\C)C1
* C/C=C1\CC(NC)=C1OC, barrier 338 ± 3 kJ/mol   energy change +24 ± 3 kJ/mol
* C=O.CCC1=C/C(=N\C)C1, barrier 442 ± 3 kJ/mol   energy change +59 ± 3 kJ/mol